[R]CC(=O)OC(C)=O with silane (addition): calculated barriers for 8 substituents R (gas phase, electronic energies; relative to separate molecules; lowest routes found; ±0.8 kcal/mol)

R = trifluoromethoxy: CC(=O)OC(=O)COC(F)(F)F.[SiH4] → CC(O[SiH3])OC(=O)COC(F)(F)F

barrier, reaction energy (kcal/mol)
- cyanomethyl  38.5  -36.0
- oxiranyl  40.7  -36.6
- carboxy  41.5  -35.9
- allyl  41.9  -37.6
- difluoromethyl  42.8  -37.4
- 2-furyl  42.9  -34.0
- 2-hydroxyethyl  43.6  -34.9
- trifluoromethoxy  44.0  -36.7